Calculated reactions (electronic energies, gas phase; relative to separate molecules; closed-shell steps only)

CP(C#CCN)CS
- C=S.CP=C=CCN: barrier 39 ± 1 kcal/mol
- CP1#CC(CN)SC1: barrier 44 ± 1 kcal/mol
- C=S.CPC#CCN: barrier 67 ± 1 kcal/mol
- CP(S)CC#CCN: barrier 70 ± 1 kcal/mol
- C#CP(C)CS.C=N: barrier 77 ± 1 kcal/mol
- CP=C=C=CN.CS: barrier 85 ± 1 kcal/mol  (loss of methanethiol)
COC1(C(N)(F)F)CC1
- COC1(C(=N)F)CC1.F: barrier 47 ± 1 kcal/mol  (loss of hydrogen fluoride)
- C/C=C(/OC)C(N)(F)F: barrier 73 ± 2 kcal/mol
- C=CC(OC)C(N)(F)F: barrier 75 ± 1 kcal/mol
- CO.NC(F)(F)C1=CC1: barrier 89 ± 1 kcal/mol  (loss of methanol)
NC1=CON2CCC=C=C12
- N/C(C=O)=C1\C2=CCCN21: barrier 14 ± 1 kcal/mol  ([1,5] shift of a group)
- C#Cc1nocc1N.C=C: barrier 28 ± 1 kcal/mol  (retro-[4+2] cycloaddition)
COCOC1=[NH+]C(=O)C(SC)=C1
- C=O.C=O.CSC1=CC=[NH+]C1=O: barrier 56 ± 1 kcal/mol
- C=O.COC1=[NH+]C(=O)C(SC)=C1: barrier 70 ± 1 kcal/mol  (loss of formaldehyde)
- C=O.CSC1=CC(=O)[NH+](C)C1=O: barrier 74 ± 1 kcal/mol  (loss of formaldehyde)
CB(C)N
- C.CB=N: barrier 81 ± 1 kcal/mol  (loss of methane)
- C.C=BN: barrier 85 ± 1 kcal/mol  (loss of methane)
- CCBN: barrier 91 ± 1 kcal/mol
- NB1CC1.[H][H]: barrier 119 ± 2 kcal/mol  (loss of hydrogen)
CC/C(Cl)=N/C
- C/C=C(\Cl)NC: barrier 70 ± 1 kcal/mol  ([1,3] hydrogen shift)
- CN=C1CC1.Cl: barrier 72 ± 1 kcal/mol  (loss of hydrogen chloride)
- C=N/C(Cl)=C\C.[H][H]: barrier 90 ± 1 kcal/mol  (loss of hydrogen)
CBN.C[C@H]1CO[C@H]1S
- CB(N)OC(S)C(C)C: barrier 55 ± 1 kcal/mol
CCC1=C[C@H](C)[C@]1(C)O
- C/C=C\C(CC)=C(/C)O: barrier 35 ± 1 kcal/mol  (ring opening)
- C/C=C/C(CC)=C(/C)O: barrier 40 ± 1 kcal/mol  (ring opening)
- CC[C@@]12C[C@H](C)[C@]1(C)O2: barrier 72 ± 1 kcal/mol
- CC/C=C(/CC)C(C)=O: barrier 74 ± 1 kcal/mol